Easiest calculated reactions found for N#CC1CCC1, by partner (electronic energies, gas phase; relative to separate molecules; closed-shell steps only; ±3 kJ/mol)

- formaldehyde oxide → C1CC(C2=NCOO2)C1 (barrier -14 kJ/mol, reaction energy -233 kJ/mol)
- methylborane → CBN=CC1CCC1 (barrier 15 kJ/mol, reaction energy -156 kJ/mol)
- formonitrile oxide → c1noc(C2CCC2)n1 (barrier 60 kJ/mol, reaction energy -224 kJ/mol)
- nitrone → CN1CN=C(C2CCC2)O1 (barrier 60 kJ/mol, reaction energy -96 kJ/mol)
- hydroxyborane → OB/N=C/C1CCC1 (barrier 84 kJ/mol, reaction energy -117 kJ/mol)
- phosphaethene → CPN=C=C1CCC1 (barrier 117 kJ/mol, reaction energy -19 kJ/mol)
- cyclopentadiene → C1=C[C@@H]2C[C@H]1C(C1CCC1)=N2 (barrier 119 kJ/mol, reaction energy -9 kJ/mol)
- phenol → N=C(C1CCC1)C1C=CC=CC1=O (barrier 129 kJ/mol, reaction energy +55 kJ/mol)
- hydrogen fluoride → N=C(F)C1CCC1 (barrier 186 kJ/mol, reaction energy -14 kJ/mol)
- performic acid → O=CO/C(=N\O)C1CCC1 (barrier 187 kJ/mol, reaction energy -132 kJ/mol)
- acetic acid → C=C(O)OC(=N)C1CCC1 (barrier 189 kJ/mol, reaction energy +79 kJ/mol)
- 1,3-butadiene → C=CC(C)N=C=C1CCC1 (barrier 193 kJ/mol, reaction energy +50 kJ/mol)
- hydrogen cyanide → N=CN=C=C1CCC1 (barrier 198 kJ/mol, reaction energy +89 kJ/mol)
- methanethiol → CSC(=N)C1CCC1 (barrier 202 kJ/mol, reaction energy -42 kJ/mol)
- silane → [SiH3]/N=C/C1CCC1 (barrier 215 kJ/mol, reaction energy -79 kJ/mol)
- methylamine → CNC(=N)C1CCC1 (barrier 216 kJ/mol, reaction energy -52 kJ/mol)